Calculated reaction energies (electronic energies, gas phase; reactants and products apart; from a machine-learned potential)

**C=C(C)C=C=O.O=[O+][O-]**
  CC1(C=C=O)COOO1   ΔE = -223 ± 2 kJ/mol  ([3+2] cycloaddition)
  C=C(C)C1OOOC1=O   ΔE = -282 ± 2 kJ/mol  ([3+2] cycloaddition)

**C=COC.CN(C)/C=C/C=O**
  CO[C@H]1COC=C[C@@H]1N(C)C   ΔE = -48 ± 3 kJ/mol  ([4+2] cycloaddition)
  CO[C@H]1C[C@H](N(C)C)[C@@H]1C=O   ΔE = -29 ± 3 kJ/mol  ([2+2] cycloaddition)
  COCCC(C=C=O)N(C)C   ΔE = -37 ± 3 kJ/mol  (addition)
  C=COCC(O)/C=C/N(C)C   ΔE = -28 ± 3 kJ/mol  (addition)

**CC1=C(N=C=O)C1F**
  CC1=CC/1=N\C(=O)F   ΔE = -13 ± 2 kJ/mol  ([1,5] shift of a group)
  CC1(F)C=C1N=C=O   ΔE = +6 ± 2 kJ/mol  ([1,3] shift of a group)
  C=C1C=C1N=C=O.F   ΔE = +103 ± 2 kJ/mol  (loss of hydrogen fluoride)
  C=C1/C(=N\C=O)C1F   ΔE = +122 ± 2 kJ/mol  ([1,5] hydrogen shift)
  CC1=C=NC(=O)C1F   ΔE = +135 ± 9 kJ/mol  ([1,3] shift of a group)
  CC1=C(F)C/1=N\C=O   ΔE = +78 ± 2 kJ/mol  ([1,5] hydrogen shift)
  C=C/C(=C/F)N=C=O   ΔE = -103 ± 2 kJ/mol